Calculated reactions (gas phase, electronic energies; reactants and products apart; closed-shell steps only; machine-learned potential)

N#CC(=O)[CH:3]=[O:4].O=C(S)[C:2]#C[NH2:1] → N#CC(=O)[CH:3]([C:2](=C=[NH:1])C(=O)S)[OH:4] (addition): broken N1-H5; formed C2-C3, H5-O4; activation energy 9.3 ± 0.9 kcal/mol, ΔE -37.2 ± 0.8 kcal/mol

N#CC(=O)[CH:3]=[O:4].N[C:1]#CC(S)=[O:2] → N#CC(=O)[CH:3]1[O:2]C(S)=C=[C:1](N)[O:4]1 ([4+2] cycloaddition): formed C1-O4, O2-C3; activation energy 21.0 ± 0.8 kcal/mol, ΔE -2.9 ± 0.8 kcal/mol

NC#CC(=[O:1])[SH:2].O=CC(=O)[C:4]#[N:3] → NC#CC([O:1][C:4](C(=O)C=O)=[NH:3])=[S:2] (addition): broken S2-H5; formed O1-C4, H5-N3; activation energy 22.4 ± 0.8 kcal/mol, ΔE -2.0 ± 0.8 kcal/mol

N#CC(=O)[CH:3]=O.N[C:1]#CC(S)=[O:2] → N#CC(=O)[C:3](=O)[O:2]C(S)=C=[CH:1]N (addition): broken C3-H4; formed C1-H4, O2-C3; activation energy 43.3 ± 0.8 kcal/mol, ΔE -16.5 ± 0.8 kcal/mol

OC[C@H]1N[C:2](=[CH2:1])[C@H]1[SH:3] → OC[C@H]1N[C@:2]2([CH3:1])[C@H]1[S:3]2 (rearrangement): broken S3-H4; formed C1-H4, C2-S3; activation energy 38.1 ± 0.6 kcal/mol, ΔE 0.1 ± 0.6 kcal/mol

C=C1N[C@@H:1](CO)[C@H:2]1[SH:3] → C=C(N[CH2:1]CO)[CH:2]=[S:3] (rearrangement): broken C1-C2, S3-H4; formed C1-H4; activation energy 72.7 ± 0.6 kcal/mol, ΔE -6.6 ± 0.6 kcal/mol

C=C1N[C@H:1]([CH2:2][OH:3])[C@@H]1S → C=C1N[C:1](=[CH2:2])C1S.[OH2:3] (loss of water): broken C1-H4, C2-O3; formed O3-H4; activation energy 77.9 ± 0.6 kcal/mol, ΔE 10.9 ± 0.6 kcal/mol

CSC(=C1[CH2:3][CH2:4]1)[CH2:1][Cl:2] → CSC(C([CH2:3][Cl:2])=[CH2:4])=[CH2:1] (rearrangement): broken C1-Cl2, C3-C4; formed Cl2-C3; activation energy 50.1 ± 2.1 kcal/mol, ΔE -19.0 ± 0.6 kcal/mol

C1COC(C(=[NH:1])[SH:2])=NO1 → C1COC(C([NH2:1])=[S:2])=NO1 ([1,3] hydrogen shift): broken S2-H3; formed N1-H3; activation energy 30.6 ± 0.6 kcal/mol, ΔE -11.3 ± 0.6 kcal/mol

N=C(S)C1=[N:1][O:2][CH2:3]CO1 → N=C(S)C(OC[CH:3]=[O:2])=[NH:1] (rearrangement): broken N1-O2, C3-H4; formed N1-H4; activation energy 60.1 ± 2.1 kcal/mol, ΔE -29.3 ± 0.6 kcal/mol

N=C(S)C1=N[O:1][CH2:2][CH2:3][O:4]1 → N=C(S)C(N=[O:1])=[O:4].[CH2:2]=[CH2:3] (retro-[4+2] cycloaddition): broken O1-C2, C3-O4; activation energy 65.9 ± 2.1 kcal/mol, ΔE 42.0 ± 2.1 kcal/mol

N=C(S)C1=[N:1]O[CH2:2][CH2:3][O:4]1 → N=C(S)C([NH:1]O[CH:2]=[CH2:3])=[O:4] (rearrangement): broken C2-H5, C3-O4; formed N1-H5; activation energy 79.8 ± 0.6 kcal/mol, ΔE 1.2 ± 0.6 kcal/mol

C[C@@:1]12CNP(C1)C[C@H:2]2[OH:3] → C[CH:1]1CNP(C[CH:2]=[O:3])C1 (rearrangement): broken C1-C2, O3-H4; formed C1-H4; activation energy 85.0 ± 0.6 kcal/mol, ΔE 7.7 ± 0.6 kcal/mol

C[C@@:1]12CP(C[C@H]1O)[NH:3][CH2:2]2 → C[C@H:1]1CP([N:3]=[CH2:2])C[C@H]1O (rearrangement): broken C1-C2, N3-H4; formed C1-H4; activation energy 111.3 ± 0.6 kcal/mol, ΔE 14.9 ± 0.6 kcal/mol

CNSC(=C=[C:1]1[O:2][CH2:3][S:4]1)OO → CNSC(=C=[C:1]=[O:2])OO.[CH2:3]=[S:4] (retro-[2+2] cycloaddition): broken C1-S4, O2-C3; activation energy 36.1 ± 0.8 kcal/mol, ΔE -2.0 ± 0.8 kcal/mol

CNSC(=C=[C:1]1[O:2][CH2:3][S:4]1)OO → CNSC(=C=[C:1]=[S:4])OO.[O:2]=[CH2:3] (retro-[2+2] cycloaddition): broken C1-O2, C3-S4; activation energy 44.6 ± 0.8 kcal/mol, ΔE 1.0 ± 0.8 kcal/mol

C/C(C(N)=[CH2:1])=[C:2](\C)F → CC1=C(N)[CH2:1][C:2]1(C)F (ring closure (ring of 4)): formed C1-C2; activation energy 43.9 ± 0.6 kcal/mol, ΔE -0.2 ± 0.6 kcal/mol

C=C(N)/C(C)=[C:1](/[CH3:2])[F:3] → C=C(N)C(C)=[C:1]=[CH2:2].[FH:3] (loss of hydrogen fluoride): broken C1-F3, C2-H4; formed F3-H4; activation energy 74.4 ± 0.6 kcal/mol, ΔE 23.9 ± 0.6 kcal/mol

C/C(C(N)=[CH2:1])=C(/F)[CH3:2] → C/C(C(F)=[CH2:2])=C(/N)[CH3:1] ([1,5] hydrogen shift): broken C2-H3; formed C1-H3; activation energy 79.8 ± 0.6 kcal/mol, ΔE -1.8 ± 0.6 kcal/mol

C/[C:3](C(=[CH2:1])[NH2:2])=[C:4](\C)F → C[C@@H:3]1C(=[NH:2])[CH2:1][C@@:4]1(C)F (rearrangement): broken N2-H5; formed C1-C4, C3-H5; activation energy 82.0 ± 2.1 kcal/mol, ΔE -1.6 ± 0.6 kcal/mol

C=C(N)/[C:1](C)=[C:2](\F)[CH3:3] → C=C(N)[C@@:1]1(C)[C@@H:2](F)[CH2:3]1 (rearrangement): broken C3-H4; formed C1-C3, C2-H4; activation energy 82.2 ± 0.6 kcal/mol, ΔE 11.9 ± 0.6 kcal/mol

C/[C:3](C(=[CH2:1])[NH2:2])=[C:4](\C)F → C[C@@:3]1([C@H:4](C)F)C(=[NH:2])[CH2:1]1 (rearrangement): broken N2-H5; formed C1-C3, C4-H5; activation energy 83.8 ± 2.1 kcal/mol, ΔE 17.4 ± 0.6 kcal/mol

C1=CC([CH:2]=[S:1])C1.C1CC([OH:3])O1 → C1=C[C@@H]([C@@H:2]([SH:1])[O:3][C@@H]2CCO2)C1 (addition): broken O3-H4; formed S1-H4, C2-O3; activation energy 28.8 ± 0.8 kcal/mol, ΔE -15.2 ± 0.8 kcal/mol